Calculated reactions, lowest barriers found (gas phase, electronic energies; products apart; closed-shell steps only)

reaction, reaction energy, barrier (kcal/mol)
CCC1=C[C@@H](C)S[C@@H](C)C1 -> C/C=C(\C=C\C)CC(C)S | 16.8 ± 0.7 | 65.3 ± 2.1
CCC1=C[C@@H](C)S[C@@H](C)C1 -> C/C=C/C(=C\C(C)S)CC | 18.2 ± 0.7 | 73.8 ± 0.7
CCC1=C[C@@H](C)S[C@@H](C)C1 -> C/C=C\C(CC)CC(C)=S | 18.4 ± 0.7 | 74.9 ± 0.7
CCC1=C[C@@H](C)S[C@@H](C)C1 -> CCC/C(=C\C(C)=S)CC | 14.6 ± 0.7 | 77.0 ± 2.1
C=CCC(C)(NC)OC -> C=C/C=C(\C)NC.CO | 11.4 ± 0.6 | 54.1 ± 0.7
C=CCC(C)(NC)OC -> C=C(NC)OC.C=CC | 19.9 ± 0.6 | 65.6 ± 0.6
C=CCC(C)(NC)OC -> CO[C@@]1(C)C[C@H](C)N1C | 1.0 ± 0.6 | 69.8 ± 0.6
C=CCC(C)(NC)OC -> CO[C@@]1(C)C[C@@H](C)CN1 | -19.8 ± 0.6 | 90.0 ± 0.7
C=CCC(C)(NC)OC -> C.C=CC/C(=N\C)OC | 6.2 ± 0.6 | 100.5 ± 0.6
C=CCC(C)(NC)OC -> CNC1(OC)CCCC1 | -15.7 ± 0.6 | 106.1 ± 0.7
CCSC1COCN1 -> C1=NCOC1.CCS | 15.3 ± 0.6 | 50.7 ± 0.6
CCSC1COCN1 -> C=NC(CO)SCC | 7.5 ± 0.6 | 67.0 ± 0.6
CCSC1COCN1 -> CCNCOCC=S | 17.4 ± 0.6 | 70.0 ± 0.6
CCSC1COCN1 -> C=C(NCO)SCC | 2.8 ± 0.6 | 85.5 ± 0.6
CCSC1COCN1 -> CCS/C=N\COC | 10.9 ± 0.6 | 99.3 ± 2.1